Calculated relative energies of isomers, eV (gas phase, no zero-point energy; best shapes found; machine-learned potential, ±0.02 eV)

C=C(C#N)/N=C(/F)Cl < N#CC1(Cl)CC(F)=N1 < N#CC1=NC(F)(Cl)C1 < N#CC1(F)CC(Cl)=N1
0.00, 0.31, 0.35, 0.36

O=P[C@H]1C[C@H]1[C@H](Cl)Br < OP1[C@H]2C[C@H]2[C@]1(Cl)Br < O=PC(Cl)(Br)C1CC1 < O/P=C/C/C=C(\Cl)Br < [O-]P1[Br+]C1(Cl)C1CC1
0.00, 0.10, 0.12, 0.19, 0.25